Calculated barriers for different R in [R]CC(=O)OC=C (loss of acetylene) (electronic energies, gas phase; products apart; closed-shell steps only; lowest routes found; machine-learned potential)

R = dihydroxyboryl: C=COC(=O)CB(O)O → C#C.O=C(O)CB(O)O

R,barrier / kJ/mol,reaction energy / kJ/mol
cyano,253 ± 2,122 ± 2
trifluoromethoxy,256 ± 3,123 ± 3
trifluoromethyl,255 ± 3,122 ± 3
tert-butyl,259 ± 2,122 ± 2
carboxy,255 ± 2,121 ± 2
4-pyridyl,244 ± 4,110 ± 4
cyanomethyl,257 ± 3,122 ± 3
chloromethyl,252 ± 2,119 ± 2
hydroxy,258 ± 1,122 ± 1
isopropyl,254 ± 2,122 ± 2
propargyl,254 ± 2,120 ± 2
ethynyl,255 ± 1,122 ± 1
methylsulfinyl,254 ± 3,110 ± 3
ethyl,255 ± 1,122 ± 1
methoxy,253 ± 1,119 ± 2
methoxymethyl,254 ± 2,122 ± 2
methyl,256 ± 1,122 ± 1
amino,257 ± 2,122 ± 2
oxiranyl,256 ± 2,122 ± 2
aminomethyl,251 ± 2,115 ± 2
dimethylamino,255 ± 3,114 ± 3
2-furyl,254 ± 2,123 ± 2
methylsulfonyl,268 ± 3,123 ± 3
bromo,256 ± 2,123 ± 2
carbamoyl,258 ± 3,121 ± 3
silyl,254 ± 2,118 ± 2
isopropenyl,256 ± 2,122 ± 2
dihydroxyboryl,255 ± 3,121 ± 3
acetyl,255 ± 2,120 ± 2
fluoromethyl,255 ± 2,122 ± 2
cyclopropyl,266 ± 2,122 ± 2
4-chlorophenyl,251 ± 4,121 ± 4
mercapto,261 ± 2,123 ± 2
trimethylsilyl,252 ± 3,124 ± 3
H,254 ± 1,122 ± 1
dimethylphosphino,241 ± 3,110 ± 3
difluoromethyl,264 ± 3,122 ± 3
carboxymethyl,260 ± 2,128 ± 2